[1,2] hydrogen shift, calculated (gas phase, electronic energies; closed-shell steps only; from a machine-learned potential)

barrier, reaction energy in kcal/mol
S=C1COC1C(Cl)Cl → [S-][C@H]1C=[O+][C@@H]1C(Cl)Cl: 49.9 ± 0.6, 48.4 ± 2.1
BC1=C(C)POC(=C)C1 → [BH2-]=C1CC(=C)[O+]=PC1C: 36.0 ± 0.7, 33.8 ± 2.1
CPO/C=C\N(C)C → CPOC[C]N(C)C: 58.5 ± 0.6, 31.2 ± 0.6
C=C(C)C1(Cl)SNC1=S → C=C(C)[C@]1(Cl)[S+]=N[C@@H]1[S-]: 61.7 ± 0.6, 50.5 ± 2.1
CN1OC(N)N([SiH2]F)P1 → C[NH+]1OC(N)N([SiH2]F)[P-]1: 67.3 ± 0.6, 29.1 ± 0.7
C=NCCCF → [CH]NCCCF: 83.9 ± 0.4, 36.0 ± 0.4
CSC1CNC(=S)N1O → CSC1CNC(=S)[NH+]1[O-]: 57.3 ± 0.6, 28.9 ± 0.6
CBC(=N/C)/C(=C/C)CC → C=[NH+]C(=[BH-]\C)/C(=C/C)CC: 61.0 ± 0.7, 6.8 ± 0.7
CS[C@H]1[C@@H]2N=CC[Si@@]21C → CS[C@H]1[C@@H]2N[C]C[Si@@]21C: 77.6 ± 0.6, 34.3 ± 0.6
C[PH]#[N+]/C=C(\[O-])F → C/P=[NH+]/C=C(\[O-])F: 47.4 ± 0.5, 5.2 ± 0.5